Calculated reaction energies (gas phase, electronic energies; products apart; ±3 kJ/mol)

Reactions of CC(=S)OC1=NCC1Cl
1. CC(=O)SC1=NCC1Cl; reaction energy -44 kJ/mol  ([1,3] shift of a group)
2. C=N/C(=C/Cl)OC(C)=S; reaction energy -2 kJ/mol  (ring opening)
3. C=C(S)OC1=NCC1Cl; reaction energy 45 kJ/mol  ([1,3] hydrogen shift)
4. CC(=S)C(Cl)CN=C=O; reaction energy -125 kJ/mol
5. C=C(Cl)C#N.CC(=O)S; reaction energy -40 kJ/mol

Reactions of COCN1BNCC1O
1. C=[N+]1[BH-](OC)NCC1O; reaction energy 55 kJ/mol  ([1,3] shift of a group)
2. COCNBNCC=O; reaction energy 32 kJ/mol
3. C=O.CN1BNCC1O; reaction energy 60 kJ/mol  (loss of formaldehyde)
4. COCN1B[NH2+]C[C-]1O; reaction energy 321 kJ/mol  (hydrogen shift)
5. CNBN(C=O)COC; reaction energy -10 kJ/mol